Computed reactions and their energies (gas phase, electronic energies; products apart; closed-shell steps only; ±0.6 kcal/mol)

From CSC(C)(CF)C(C)C
→ C/C(=C/F)C(C)C.CS: reaction energy 20.8 kcal/mol  (loss of methanethiol)
→ C/C(=C\F)C(C)C.CS: reaction energy 20.5 kcal/mol  (loss of methanethiol)
From CO[C@]1(C)ON[C@H]1C
→ CC=N.COC(C)=O: reaction energy -47.5 kcal/mol  (retro-[2+2] cycloaddition)
→ C=C(OC)C(C)NO: reaction energy -1.0 kcal/mol
From CC1C/C(=C(\O)Cl)B1O
→ CC1CC(=C=O)B1O.Cl: reaction energy 3.9 kcal/mol  (loss of hydrogen chloride)